Isomers, calculated energies in kcal/mol (gas phase, electronic energies; best shapes found)

C=CCC(O)C(=N)[O-] < C=CCC([O-])C(N)=O < C=C[CH-]C(O)C(N)=O
0.0, 8.9 ± 0.6, 24.7 ± 0.6

C#CCC([O-])CC(=C)[Si](C)(C)C < [CH-]=C=CC(O)CC(=C)[Si](C)(C)C < C#CC[C-](O)CC(=C)[Si](C)(C)C
0.0, 5.7 ± 0.8, 29.1 ± 0.8

C=NCC(C)(ON)C(N)=O < C=NCC(C)(ON)C(=N)O < C=NC[C@@]1(C)ON[C@]1(N)O
0.0, 13.4 ± 0.7, 21.2 ± 0.7

CC/C(O)=N/C(=O)NN < CCC(=O)/N=C(\O)NN < C/C=C(O)\N=C(/O)NN
0.0, 3.5 ± 0.6, 28.3 ± 0.6

C=C(CC[O-])C1CC1 < C=C([CH-]CO)C1CC1 < C=C(CCO)[C-]1CC1 < C=C1CCOCC1[CH2-] < [CH-]=C(CCO)C1CC1 < C1C[C-](C2CC2)CO1 < C=C1CCOC1C[CH2-]
0.0, 6.1 ± 0.3, 11.3 ± 0.3, 14.1 ± 0.3, 17.2 ± 0.3, 20.1 ± 0.3, 22.0 ± 2.0

C=CCC([O-])Cc1ccccc1 < C=C[CH-]C(O)Cc1ccccc1 < C=CCC(O)Cc1[c-]cccc1 < [CH-]=CCC(O)Cc1ccccc1 < C=[C-]CC(O)Cc1ccccc1 < c1ccc(CC2C[CH-]CO2)cc1 < C=CC[C-](O)Cc1ccccc1 < [CH-]=C/C=C\C1=COC(CC=C)C1
0.0, 10.3 ± 0.5, 16.4 ± 0.5, 21.4 ± 0.5, 22.8 ± 0.5, 25.8 ± 0.5, 33.8 ± 0.5, 71.3 ± 0.5